Calculated start, saddle point and product (gas phase, electronic energies; machine-learned potential, ±0.6 kcal/mol)

CN/C(C)=C1\CB1C → C/B=C(C)/C(C)=N/C

Reactant (Å):
C 0.8 0.5 2.9
N 0.4 -0.2 1.7
C 0.2 0.4 0.5
C 0.2 1.8 0.4
C -0.2 -0.4 -0.5
C -0.3 -1.9 -0.7
B -0.5 -0.8 -1.9
C -0.9 -0.5 -3.3
H 1.7 1.1 2.8
H 0.0 1.2 3.2
H 1.0 -0.2 3.7
H 0.4 -1.2 1.8
H -0.5 2.3 1.1
H -0.0 2.1 -0.6
H 1.2 2.2 0.7
H -1.2 -2.4 -0.3
H 0.6 -2.5 -0.8
H -1.9 -0.0 -3.3
H -1.0 -1.4 -4.0
H -0.2 0.2 -3.8

Transition state (Å), 30.3 kcal/mol above it:
C 0.8 0.3 2.9
N 0.4 -0.2 1.6
C 0.2 0.6 0.5
C 0.3 2.1 0.6
C -0.2 -0.1 -0.6
C -0.2 -1.6 -0.4
B -0.5 -0.6 -1.8
C -0.9 -0.9 -3.3
H 1.7 0.9 2.8
H 0.0 1.0 3.3
H 0.9 -0.5 3.5
H 0.2 -1.2 0.8
H -0.4 2.5 1.3
H 0.0 2.6 -0.4
H 1.3 2.4 0.9
H -1.1 -2.2 -0.2
H 0.6 -2.3 -0.7
H -1.9 -0.5 -3.5
H -0.9 -1.9 -3.6
H -0.3 -0.3 -4.0

Product (Å), at 1.2 kcal/mol:
C 0.8 0.7 2.8
N 0.5 -0.3 1.8
C 0.2 0.1 0.6
C 0.1 1.6 0.3
C -0.2 -0.8 -0.4
C -0.1 -2.3 -0.1
B -0.5 -0.3 -1.7
C -0.8 0.1 -3.1
H 1.7 1.3 2.6
H -0.0 1.4 3.0
H 1.0 0.2 3.8
H 0.1 -2.4 1.0
H -0.6 2.2 0.9
H -0.1 1.8 -0.8
H 1.1 2.1 0.4
H -1.1 -2.8 -0.2
H 0.6 -2.8 -0.7
H -1.8 0.6 -3.2
H -0.9 -0.8 -3.7
H -0.1 0.7 -3.6

Changing bonds at start, saddle and product (Å; atoms numbered as listed): N2–H12 1.00, 1.33, 2.30; C6–B7 1.57, 1.74, 2.56; C6–H12 2.72, 1.39, 1.09


CC1(C)CCC(=O)C1F → C=C(C)CC/C(O)=C\F

Reactant (Å):
C -1.9 -0.0 0.7
C -0.5 0.1 0.1
C -0.5 1.4 -0.8
C 0.6 0.2 1.1
C 1.9 -0.2 0.3
C 1.4 -0.9 -0.9
O 2.0 -1.3 -1.8
C -0.1 -1.1 -0.8
F -0.4 -2.3 -0.1
H -2.7 -0.1 -0.0
H -1.9 -0.9 1.3
H -2.1 0.8 1.3
H -0.7 2.3 -0.2
H -1.3 1.3 -1.6
H 0.4 1.5 -1.4
H 0.7 1.2 1.6
H 0.5 -0.6 1.9
H 2.6 -0.8 0.8
H 2.4 0.7 -0.1
H -0.6 -1.1 -1.8

Transition state (Å), 69.3 kcal/mol above it:
C -2.0 0.1 0.5
C -0.6 0.5 0.1
C -0.4 1.4 -0.9
C 0.5 0.4 1.2
C 1.8 -0.3 0.5
C 1.2 -0.8 -0.8
O 1.4 -0.1 -1.9
C 0.1 -1.7 -0.7
F -0.1 -2.4 0.4
H -2.6 0.1 -0.4
H -1.9 -0.9 0.9
H -2.4 0.7 1.2
H 0.3 2.3 -0.7
H -1.2 1.7 -1.5
H 0.5 0.8 -1.7
H 0.8 1.3 1.6
H 0.2 -0.3 2.0
H 2.2 -1.1 1.1
H 2.5 0.4 0.3
H -0.5 -1.9 -1.6

Product (Å), at 30.9 kcal/mol:
C -2.0 0.5 -0.1
C -0.7 1.2 0.2
C -0.3 2.3 -0.5
C 0.3 0.5 1.2
C 1.4 -0.3 0.5
C 0.9 -1.3 -0.5
O 0.5 -0.8 -1.8
C 0.7 -2.6 -0.3
F 1.1 -3.1 0.9
H -2.6 1.0 -0.9
H -1.9 -0.5 -0.4
H -2.6 0.5 0.8
H 0.7 2.8 -0.3
H -0.9 2.8 -1.2
H 0.3 0.1 -1.7
H 0.7 1.3 1.8
H -0.3 -0.2 1.8
H 1.9 -0.9 1.2
H 2.1 0.3 -0.0
H 0.4 -3.3 -1.0

Bond lengths, start to saddle to product (Å; atoms in order): C2–C8 1.52, 2.46, 4.07; C3–H15 1.09, 1.31, 2.57; O7–H15 3.29, 1.30, 0.96


O=C(Cl)/N=C1/CN1 → O/C(Cl)=N\C1=NC1 ([1,5] hydrogen shift)

Reactant (Å):
O 0.6 -2.2 -0.7
C 1.4 -1.3 -0.6
Cl 3.1 -1.6 -0.6
N 1.2 0.1 -0.5
C 0.1 0.4 0.1
C -1.0 1.3 0.4
N -1.0 -0.2 0.8
H -0.9 1.9 1.3
H -1.6 1.7 -0.4
H -1.6 -0.8 0.3

Transition state (Å), 18.8 kcal/mol above it:
O 0.3 -1.9 -0.3
C 1.3 -1.1 -0.4
Cl 2.8 -1.8 -1.1
N 1.3 0.2 -0.1
C 0.1 0.5 0.3
C -1.1 1.3 0.4
N -1.0 -0.2 0.6
H -1.3 1.9 1.3
H -1.5 1.7 -0.5
H -0.7 -1.2 0.1

Product (Å), at 7.1 kcal/mol:
O 0.4 -2.1 -0.2
C 1.3 -1.1 -0.4
Cl 2.8 -1.8 -0.9
N 1.2 0.1 -0.3
C -0.1 0.5 0.1
C -1.1 1.5 0.4
N -1.2 -0.1 0.4
H -1.1 2.0 1.4
H -1.6 2.0 -0.4
H -0.4 -1.7 0.1

Bond lengths, start to saddle to product (Å; atoms in order): N7–H10 1.01, 1.21, 1.83; O1–H10 2.75, 1.29, 0.98